Isomers by computed energy, kcal/mol (gas phase, electronic energies; best shapes found; ±0.5 kcal/mol)

isomer,energy
C=C1C=C(C)SCC1=C=O,0
C=C1C(=O)C(C(C)=S)=C1C,12
CC1=C=C(C)C(=C=O)CS1,35
C=C1SCC2(C=O)C(C)=C12,41

---

isomer,energy
C=C(CO)C(C)(C)C(=O)CO,0
C[C@@]12C[C@]1(O)CO[C@@]2(C)CO,3
C=C(CO)[C@]1(C)C[C@]1(O)CO,19

---

isomer,energy
CN1CCCC(S)(Cl)CO1,0
CNOC[C@]1(Cl)C[C@@H](C)S1,11
C=CCC(S)(Cl)CONC,19

---

isomer,energy
CCC1=CC=CCC1=O,0
CCC1C=CC=CC1=O,2
C[C@H]1[C@@H]2C=CCC(=O)[C@H]12,11
CCC1=C[C@H]2C[C@H]2C1=O,12
CC/C=C/C=C\C=C=O,27
C/C=C/C=C\CC=C=O,32

---

isomer,energy
O=C(F)N[C]Cl,0
O=C(Cl)N[C]F,3
F[C@]12N[C@]1(Cl)O2,68

---

isomer,energy
C=C(CSC)C(N)O,0
C=C(CS)C(O)NC,7
CSC[C@]1(C)N[C@H]1O,11